Computed reactions and their energies (gas phase, no zero-point energy; products in contact; closed-shell steps only)

Reactant: O=[N+]([O-])C/C(=N\O)[N+](=O)[O-]
Product: N#CC[N+](=O)[O-].O=[N+]=O.[OH-]
Reaction energy: 180 ± 9 kJ/mol

Reactant: O=[N+]([O-])C/C(=N\O)[N+](=O)[O-]
Product: O=NO/C(C[N+](=O)[O-])=N/O
Reaction energy: -29 ± 3 kJ/mol

Reactant: O=[N+]([O-])C/C(=N\O)[N+](=O)[O-]
Product: O=[N+]([O-])C(/C=[N+](\[O-])O)=N/O
Reaction energy: 47 ± 3 kJ/mol

Reactant: PC(=S)C1=CN1
Product: N=CC1=C(P)S1
Reaction energy: -114 ± 2 kJ/mol

Reactant: PC(=S)C1=CN1
Product: P/C(S)=C1C=N\1
Reaction energy: -77 ± 2 kJ/mol

Reactant: PC(=S)C1=CN1
Product: P=C(S)C1=CN1
Reaction energy: -6 ± 2 kJ/mol